Loss of methane: 6 computed examples (gas phase, electronic energies; relative to the pair in contact; products in contact; closed-shell steps only; machine-learned potential, ±2 kJ/mol)

barrier, reaction energy in kJ/mol
CC(C)CCCl.[F-] → C.C=CCCCl.[F-]: 301, 72
CC#[O+].CCCl → C.C[CH+]Cl.[C-]#[O+]: 310, 146
COc1ccc(C(C)Cl)cc1.[BH4-] → B.C.COc1ccc([CH-]Cl)cc1: 273, 208
CS(=O)(=O)CCCl.[BH4-] → B.C.O=S([O-])CCCl: 164, 36
CSCCCl.[BH4-] → B.C.[S-]CCCl: 152, 69
C=[O+]C.ClCCC1CC1 → C.C=O.ClC[CH+]C1CC1: 244, 13